Calculated reaction energies (gas phase, electronic energies; reactants and products apart; ±0.6 kcal/mol)

product, reaction energy (kcal/mol)

S=C1CCO1.SNN1[C@@H]2C[C@@H]21
OCCC(=S)SNN1[C@@H]2C[C@@H]21	-30
OCCC(=S)N(S)N1[C@@H]2C[C@@H]21	-25

BC.C=CC(=O)CC#N
C=CC(=O)CC=NBC	-39  (addition)
C=C([BH2-]C)C#[O+].C=C=N	47

C1=CCC=C1.C=CC(=O)CS(C)=O
CS(=O)CC(=O)C1CC2C=CC1C2	-28  ([4+2] cycloaddition)
C=CC1(CS(C)=O)OC2C=CC1C2	-5  ([4+2] cycloaddition)
C=C/C([O-])=C\[S+](C)OC1C=CCC1	6  (addition)
C=CC(=O)C[S+]([CH2-])OC1CC=CC1	18  (addition)

C=C=C(C)N=C
C=C1CN=C1C	-13  (ring closure (ring of 4))
C#C/C(C)=N\C	-3  ([1,5] hydrogen shift)
C#N.CC#CC	-1  (loss of hydrogen cyanide)

N#CC(O)(CC1CC1)[N+](=O)[O-]
N#CC(=O)CC1CC1.O=NO	7
N#C/C(O)=C\C1CC1.O=NO	14
N#CC(O)(CC1CC1)ON=O	-2  ([1,2] shift of a group)
N#C[C@@]1(O)C[C@H]2CCON1O2	-9

Br.C/C=C/C(C)=O
C/C=C/C(C)(O)Br	-8  (addition)
CC(=O)CC(C)Br	-19  (addition)
CCC(Br)C(C)=O	-17  (addition)
CC/C=C(/C)OBr	29  (addition)

CC/C=C\C(=O)CN
C/C=C\C=C(/O)CN	4  ([1,5] hydrogen shift)
C=N.CCCC=C=O	29
CC1CC=C(CN)O1	-1
CC/C=C\C(O)=C/N	11  ([1,3] hydrogen shift)
C=C/C=C(/CN)OC	22  ([1,5] shift of a group)
C/C=C\[C@@H]1O[C@H]1CN	26

C=CO.CC(=O)/C=C/C(C)C
CC(C)/C=C/C(C)(O)CC=O	-17  (addition)
CC(=O)C(CC=O)CC(C)C	-29  (addition)
C=C(/C=C/C(C)C)OCCO	-2  (addition)